Easiest reactions found, calculated (gas phase, electronic energies; reactants and products apart; closed-shell steps only; from a machine-learned potential)

reaction, barrier, reaction energy (kcal/mol)
C=C/C=C(\O)C(=O)C(C)=O -> C/C=C\C(=O)C(=O)C(C)=O | 35.3 ± 0.4 | 3.5 ± 0.4
C=C/C=C(\O)C(=O)C(C)=O -> C=C[C@@H]1C(=O)[C@@]1(O)C(C)=O | 36.9 ± 0.4 | 32.8 ± 0.4
C=C/C=C(\O)C(=O)C(C)=O -> CC(=O)/C(O)=C1\C=CCO1 | 42.2 ± 2.0 | -1.4 ± 0.4
C[C@@]1(CF)O[C@H]2C[C@H]2C1=C=S -> CC1(CF)C(=S)/C1=C/CC=O | 47.8 ± 2.1 | 11.3 ± 0.8
C[C@@]1(CF)O[C@H]2C[C@H]2C1=C=S -> CC1=CC(=C=S)C(C)(CF)O1 | 56.1 ± 2.2 | -21.6 ± 0.8
C[C@@]1(CF)O[C@H]2C[C@H]2C1=C=S -> C/C(=C/F)O[C@H]1C[C@H]1C#CS | 60.7 ± 0.8 | 30.5 ± 0.8
C[C@@]1(CF)O[C@H]2C[C@H]2C1=C=S -> C=C(CF)C(=C=S)[C@@H]1C[C@@H]1O | 67.9 ± 0.8 | 8.0 ± 0.8
C[C@@]1(CF)O[C@H]2C[C@H]2C1=C=S -> C=C1COC(C)(CF)C1=C=S | 68.1 ± 0.8 | -11.8 ± 0.8
C[C@@]1(CF)O[C@H]2C[C@H]2C1=C=S -> C/C(=C/F)O[C@H]1C[C@H]1C=C=S | 71.5 ± 0.8 | 18.6 ± 0.8
C[C@@]1(CF)O[C@H]2C[C@H]2C1=C=S -> C[C@@]1(CF)O[C@H]2[C@@H]3[C@H]2[C@@]31C=S | 83.7 ± 0.8 | 11.3 ± 0.8
C=C/C=C(/C=O)COC -> C/C=C\C(C=O)=C\OC | 37.2 ± 0.4 | -0.7 ± 0.4
C=C/C=C(/C=O)COC -> C=C(C=O)/C=C\COC | 46.4 ± 0.5 | 4.2 ± 0.4
C=C/C=C(/C=O)COC -> C=CCC(=C)C=O.C=O | 50.4 ± 0.4 | 13.4 ± 0.4
C=C/C=C(/C=O)COC -> CO[C@@H]1CC=C[C@@H]1C=O | 75.2 ± 0.4 | -10.2 ± 0.4
C=C/C=C(/C=O)COC -> C=CC1COC/C1=C/O | 76.8 ± 2.0 | -4.4 ± 0.4
NN1C(S)=C(F)C1Cl -> N/N=C(S)/C(F)=C/Cl | 16.3 ± 0.6 | -24.3 ± 0.6
NN1C(S)=C(F)C1Cl -> N/N=C(S)/C(F)=C\Cl | 20.1 ± 0.6 | -21.1 ± 0.6
NN1C(S)=C(F)C1Cl -> N[NH+]1C([S-])=C(F)C1Cl | 42.6 ± 0.6 | 6.7 ± 0.6
NN1C(S)=C(F)C1Cl -> Cl.NN1C=C(F)C1=S | 44.0 ± 0.6 | 13.1 ± 0.6
N=CC(F)(/C=N/O)C(=O)O -> N/C=C(F)\C=N\O.O=C=O | 19.3 ± 0.7 | -14.8 ± 0.7
N=CC(F)(/C=N/O)C(=O)O -> N=C/C(F)=C/NO.O=C=O | 31.0 ± 0.7 | -3.6 ± 0.7
N=CC(F)(/C=N/O)C(=O)O -> N=CC(F)(/C=[NH+]/[O-])C(=O)O | 61.1 ± 0.7 | 11.4 ± 0.7
N=CC(F)(/C=N/O)C(=O)O -> N#CC(F)(C=N)C(=O)O.O | 67.2 ± 0.7 | -24.0 ± 0.7
N=CC(F)(/C=N/O)C(=O)O -> F.N=CC(=C=NO)C(=O)O | 78.4 ± 0.7 | 17.4 ± 0.7
C=C(C)NN=C=C1CP1 -> CC(=N)CC1(C#N)CP1 | 14.6 ± 0.6 | -62.5 ± 0.6
C=C(C)NN=C=C1CP1 -> C=C(C)/N=N/C#CCP | 43.5 ± 0.6 | 3.1 ± 0.7
C=C(C)NN=C=C1CP1 -> C=C(C)NN=C=C=CP | 45.8 ± 2.1 | 5.3 ± 0.7
C=C(C)NN=C=C1CP1 -> C=C(C)/N=N/[C]C1CP1 | 51.7 ± 0.8 | -1.1 ± 0.7
C=C(C)NN=C=C1CP1 -> CC(C)=NN=C=C1CP1 | 55.7 ± 0.6 | -9.7 ± 0.6
C#CC(=O)/C(C=O)=C/C=C -> C#CC(=O)C(=C=O)/C=C\C | 33.1 ± 0.4 | -3.4 ± 0.4
C#CC(=O)/C(C=O)=C/C=C -> C#CC(=O)[C@@]12C=CC[C@@H]1O2 | 53.1 ± 2.0 | 11.0 ± 0.4
C#CC(=O)/C(C=O)=C/C=C -> C#CC(=O)C1C=CCC1=O | 54.2 ± 2.0 | -15.0 ± 0.4
C#CC(=O)/C(C=O)=C/C=C -> C#CC(O)=C=CC=C.[C-]#[O+] | 61.4 ± 0.5 | 27.1 ± 0.4
C=C/C=C(/CC=C)C(=O)Cl -> C=CCC(=C=O)/C=C\CCl | 35.9 ± 0.7 | 13.1 ± 0.7
C=C/C=C(/CC=C)C(=O)Cl -> C=CCC1(Cl)C=CCC1=O | 44.6 ± 0.7 | -9.5 ± 0.7
C=C/C=C(/CC=C)C(=O)Cl -> C=C=CC(=C=O)CC=C.Cl | 57.8 ± 0.7 | 41.6 ± 0.7
CNCC(C)C[SiH2]C -> C=NC.CCC[SiH2]C | 105.0 ± 0.6 | 19.2 ± 0.6
COCC(C)(Cl)C(=S)OC -> C=C(COC)C(=S)OC.Cl | 54.9 ± 0.7 | 15.7 ± 0.7
COCC(C)(Cl)C(=S)OC -> CO/C=C(/C)C(=S)OC.Cl | 63.8 ± 0.7 | 13.1 ± 0.7
COCC(C)(Cl)C(=S)OC -> C=O.COCC(C)(Cl)[C]S | 88.5 ± 0.7 | 69.1 ± 0.7
C=C/C(=C\C(F)S)NC -> C=C/C(=C\C=S)NC.F | 34.5 ± 0.7 | 1.7 ± 0.6
C=C/C(=C\C(F)S)NC -> C=C[C@@]1(NC)C[C@@H](F)S1 | 41.1 ± 0.7 | 0.3 ± 0.6
C=C/C(=C\C(F)S)NC -> CNC1=CCSC(F)C1 | 41.5 ± 0.6 | -18.6 ± 0.6
C=C/C(=C\C(F)S)NC -> C/C=C(\C=C(/F)S)NC | 42.2 ± 0.6 | 0.8 ± 0.6
C=C/C(=C\C(F)S)NC -> C=C[C@@]1(NC)C[C@H](F)S1 | 43.6 ± 0.7 | 1.2 ± 0.6
C=C/C(=C\C(F)S)NC -> C=CC(/C=C/F)=N\C.S | 45.3 ± 0.6 | 20.5 ± 0.6
C=C/C(=C\C(F)S)NC -> CNC(/C=C\F)=C/CS | 48.4 ± 0.7 | 1.4 ± 0.6
C=C/C(=C\C(F)S)NC -> C/C=C(\NC)[C@@H]1S[C@@H]1F | 53.7 ± 0.7 | 1.5 ± 0.6
CCC1NC1=S.NCC(=O)NO -> CC[C@@H]1N[C@@]1(S)ONC(=O)CN | 26.6 ± 0.8 | -15.5 ± 0.8
CCC1NC1=S.NCC(=O)NO -> CCC(N)C(=S)ONC(=O)CN | 29.6 ± 0.8 | -38.0 ± 0.8
CCC1NC1=S.NCC(=O)NO -> CCC1NC1=S.NC/C(O)=N/O | 33.0 ± 0.8 | 3.4 ± 0.8